Calculated reactions, lowest barriers found (gas phase, no zero-point energy; reactants and products apart; closed-shell steps only)

C1NNCON1
1. C=NNCNO; activation energy 58 ± 1 kcal/mol, ΔE = 7 ± 1 kcal/mol
2. [O-][NH+]1CNNC1; activation energy 61 ± 2 kcal/mol, ΔE = 17 ± 1 kcal/mol  ([1,2] shift of a group)
3. C=NNCON; activation energy 66 ± 1 kcal/mol, ΔE = 10 ± 1 kcal/mol

* * *

CC1(C)C[C@@H](O)[C@]1(C)O
1. CC(=O)C(O)CC(C)C; activation energy 74 ± 1 kcal/mol, ΔE = -15 ± 1 kcal/mol
2. CC(=O)C(C)(C)CCO; activation energy 76 ± 1 kcal/mol, ΔE = -10 ± 1 kcal/mol
3. CC1=C(O)CC1(C)C.O; activation energy 76 ± 1 kcal/mol, ΔE = 13 ± 1 kcal/mol  (loss of water)
4. CC(C)(C)C(C)(O)C=O; activation energy 77 ± 1 kcal/mol, ΔE = -11 ± 1 kcal/mol
5. CC1(C)C=CC1(C)O.O; activation energy 78 ± 1 kcal/mol, ΔE = 19 ± 1 kcal/mol  (loss of water)
6. CC(O)C(C)(C)CC=O; activation energy 79 ± 1 kcal/mol, ΔE = -7 ± 1 kcal/mol

* * *

CC1=CC1SN.Nc1occc1F
1. C[C@@H]1[C@@H](SN)[C@H]1[C@]1(F)C=COC1=N; activation energy 26 ± 1 kcal/mol, ΔE = -47 ± 1 kcal/mol  (addition)
2. C[C@@H]1[C@@H](Nc2occc2F)[C@@H]1SN; activation energy 66 ± 1 kcal/mol, ΔE = -40 ± 1 kcal/mol  (addition)

* * *

CNO/C(Br)=C/O
1. CNC(O)C(=O)Br; activation energy 17 ± 2 kcal/mol, ΔE = -56 ± 1 kcal/mol  ([1,3] shift of a group)

* * *

CC(C)OC1CC1
1. C=CCOC(C)C; activation energy 68 ± 1 kcal/mol, ΔE = -5 ± 1 kcal/mol
2. C=CC.OC1CC1; activation energy 69 ± 1 kcal/mol, ΔE = 19 ± 1 kcal/mol  (loss of propene)
3. C/C=C/OC(C)C; activation energy 70 ± 2 kcal/mol, ΔE = -11 ± 1 kcal/mol
4. C=C(C)OC(C)C; activation energy 71 ± 2 kcal/mol, ΔE = -12 ± 1 kcal/mol
5. CC(C)CC1CO1; activation energy 110 ± 2 kcal/mol, ΔE = -3 ± 1 kcal/mol

* * *

CSC1NCCS1
1. C1=NCCS1.CS; activation energy 44 ± 1 kcal/mol, ΔE = 13 ± 1 kcal/mol  (loss of methanethiol)
2. CS/C=N\CCS; activation energy 45 ± 1 kcal/mol, ΔE = 10 ± 1 kcal/mol
3. CS/C=N/CCS; activation energy 47 ± 1 kcal/mol, ΔE = 9 ± 1 kcal/mol
4. C=NC(SC)SC; activation energy 101 ± 1 kcal/mol, ΔE = 18 ± 1 kcal/mol

* * *

CC1O[SiH2]N=CC1=O
1. CC1O[SiH]=[NH+]C=C1[O-]; activation energy 64 ± 1 kcal/mol, ΔE = 28 ± 2 kcal/mol  ([1,2] hydrogen shift)
2. C=CC(=O)/C=N\[SiH2]O; activation energy 70 ± 1 kcal/mol, ΔE = 7 ± 1 kcal/mol
3. CC1=C(O)C=N[SiH2]O1; activation energy 72 ± 1 kcal/mol, ΔE = 3 ± 1 kcal/mol  ([1,3] hydrogen shift)
4. C=CO[SiH2]NC=C=O; activation energy 75 ± 1 kcal/mol, ΔE = 25 ± 1 kcal/mol
5. CC1O[SiH]=NC=C1O; activation energy 75 ± 2 kcal/mol, ΔE = 28 ± 1 kcal/mol  ([1,5] hydrogen shift)
6. O[C@@]12C=N[SiH2]O[C@@H]1C2; activation energy 76 ± 2 kcal/mol, ΔE = 20 ± 1 kcal/mol

* * *

C=NNPNC.CN1CC1[SiH3]
1. C.C=NNPN[SiH2]C1CN1C; activation energy 86 ± 1 kcal/mol, ΔE = -31 ± 1 kcal/mol

* * *

C=CC(C)(O)/N=C/O
1. C=CC(C)(O)NC=O; activation energy 38 ± 1 kcal/mol, ΔE = -12 ± 1 kcal/mol  ([1,3] hydrogen shift)
2. C=CC(C)=O.N=CO; activation energy 48 ± 1 kcal/mol, ΔE = 8 ± 1 kcal/mol
3. C/C=C(/C)O.N#CO; activation energy 57 ± 1 kcal/mol, ΔE = 19 ± 1 kcal/mol
4. C.C=CC(=O)/N=C/O; activation energy 82 ± 1 kcal/mol, ΔE = 2 ± 1 kcal/mol  (loss of methane)
5. C=C.CC(=O)/N=C/O; activation energy 84 ± 1 kcal/mol, ΔE = 7 ± 1 kcal/mol  (loss of ethylene)

* * *

C=C=C1N[C@@H]2SN2[C@@H]1N
1. C=C=C1NC(S)=NC1N; activation energy 49 ± 2 kcal/mol, ΔE = -23 ± 1 kcal/mol
2. CC#CNC1SN1C=N; activation energy 53 ± 1 kcal/mol, ΔE = 16 ± 1 kcal/mol
3. C=C=C1N=CN(S)C1N; activation energy 53 ± 1 kcal/mol, ΔE = -10 ± 1 kcal/mol
4. C=CC1=N[C@@H]2SN2[C@@H]1N; activation energy 59 ± 1 kcal/mol, ΔE = -20 ± 1 kcal/mol  ([1,3] hydrogen shift)
5. C=C=C(C=N)NC1NS1; activation energy 67 ± 2 kcal/mol, ΔE = 11 ± 1 kcal/mol

* * *

C[C@@H]1C(=S)[C@H]1Br
1. C/C=C1\SC1Br; activation energy 22 ± 1 kcal/mol, ΔE = -11 ± 1 kcal/mol  ([1,3] shift of a group)
2. CC1S/C1=C\Br; activation energy 23 ± 1 kcal/mol, ΔE = -12 ± 1 kcal/mol  ([1,3] shift of a group)
3. C/C=C/C(=S)Br; activation energy 30 ± 1 kcal/mol, ΔE = -25 ± 1 kcal/mol
4. C/C=C(/Br)C=S; activation energy 64 ± 2 kcal/mol, ΔE = -18 ± 1 kcal/mol

* * *

CCC1(C(N)=O)CCCCO1
1. CCC1(C(=N)O)CCCCO1; activation energy 54 ± 1 kcal/mol, ΔE = 17 ± 1 kcal/mol  ([1,3] hydrogen shift)
2. C/C=C(/CCCCO)C(N)=O; activation energy 69 ± 1 kcal/mol, ΔE = 15 ± 1 kcal/mol
3. C=C.N/C(O)=C1/CCCCO1; activation energy 70 ± 1 kcal/mol, ΔE = 53 ± 1 kcal/mol  (loss of ethylene)
4. C=CCCC(O)(CC)C(N)=O; activation energy 81 ± 1 kcal/mol, ΔE = 10 ± 1 kcal/mol
5. CCC1CCCCO1.N=C=O; activation energy 96 ± 1 kcal/mol, ΔE = 18 ± 1 kcal/mol  (loss of isocyanic acid)